Lowest calculated barriers found (gas phase, no zero-point energy; closed-shell steps only; from a machine-learned potential)

**C#CC#CC(=C)C**

| product | barrier (kcal/mol) | reaction energy (kcal/mol) | kind |
|---|---|---|---|
| CC1=C=C=C=CC1 | 74.9 ± 0.3 | +63.4 ± 0.4 | ring closure (ring of 6) |
| C=C=C=C1CC1=C | 87.2 ± 0.3 | +26.5 ± 0.3 |  |
| C=C=C=C1C=C1C | 94.3 ± 0.3 | +30.9 ± 0.3 |  |
| C=C1C#CC=C1C | 124.4 ± 2.0 | +37.6 ± 0.4 |  |

**C[C@@]1(N)O[C@H]1C#N**

| product | barrier (kcal/mol) | reaction energy (kcal/mol) | kind |
|---|---|---|---|
| CC(=N)C(O)C#N | 26.7 ± 0.5 | -12.7 ± 0.5 |  |
| CC(N)(C#N)C=O | 34.0 ± 0.5 | -13.1 ± 0.5 |  |
| C=C(N)C(O)C#N | 38.9 ± 0.5 | -6.2 ± 0.5 |  |
| C=C(N)OC=C=N | 64.4 ± 0.5 | +28.1 ± 0.5 |  |
| C/C(N)=C(/O)C#N | 64.7 ± 0.5 | -16.4 ± 0.5 |  |